Computed reactions, easiest found (gas phase, electronic energies; products apart; closed-shell steps only; from a machine-learned potential)

# CCC(=S)c1ccc(Cl)cc1
* C=C.S=C=C1C=CC(Cl)=CC1, barrier 85 ± 1 kcal/mol, reaction energy +63 ± 1 kcal/mol  (loss of ethylene)
* S=C1CCC2C=C(Cl)CC=C12, barrier 103 ± 1 kcal/mol, reaction energy +15 ± 1 kcal/mol

* * *

# C#CCC(C)=S
* Cc1cccs1, barrier 39 ± 1 kcal/mol, reaction energy -50 ± 1 kcal/mol
* CC1C=C=CS1, barrier 47 ± 1 kcal/mol, reaction energy +26 ± 2 kcal/mol
* C#C/C=C(\C)S, barrier 53 ± 1 kcal/mol, reaction energy -2 ± 1 kcal/mol  ([1,3] hydrogen shift)
* C=C=CC(C)=S, barrier 58 ± 2 kcal/mol, reaction energy -6 ± 1 kcal/mol  ([1,3] shift of a group)
* C#CCC(=C)S, barrier 60 ± 1 kcal/mol, reaction energy +4 ± 1 kcal/mol  ([1,3] hydrogen shift)

* * *

# NCC(=S)CCF
* N[C@@H]1S[C@@H]1CCF, barrier 40 ± 1 kcal/mol, reaction energy -4 ± 1 kcal/mol
* C=CC(=S)CN.F, barrier 58 ± 1 kcal/mol, reaction energy +9 ± 1 kcal/mol  (loss of hydrogen fluoride)
* NC/C(S)=C\CF, barrier 59 ± 1 kcal/mol, reaction energy +4 ± 1 kcal/mol
* F.S=C1CCNC1, barrier 64 ± 1 kcal/mol, reaction energy +1 ± 1 kcal/mol  (loss of hydrogen fluoride)
* C=N.FCCC=S, barrier 71 ± 2 kcal/mol, reaction energy +26 ± 1 kcal/mol

* * *

# CC(=S)CS
* CC1(S)CS1, barrier 35 ± 1 kcal/mol, reaction energy +2 ± 1 kcal/mol
* C/C(S)=C\S, barrier 54 ± 1 kcal/mol, reaction energy +3 ± 1 kcal/mol
* C=C(C)SS, barrier 57 ± 2 kcal/mol, reaction energy -1 ± 1 kcal/mol  ([1,3] shift of a group)
* C=C(S)CS, barrier 61 ± 1 kcal/mol, reaction energy +4 ± 1 kcal/mol  ([1,3] hydrogen shift)